Loss of chloromethane: 10 computed examples (gas phase, no zero-point energy; products apart; closed-shell steps only)

(barrier, reaction energy; kcal/mol)
ClCCC1CCC1 → C=C1CCC1.CCl: 94.2 ± 2.1, 26.2 ± 0.5
COC(Cl)CCCl → CCl.O=CCCCl: 77.5 ± 0.5, 9.4 ± 0.5
CSC(C)Cl → CC=S.CCl: 84.0 ± 0.4, 22.8 ± 0.4
CC(Cl)N(C)C → C/C=N/C.CCl: 76.7 ± 0.4, 17.8 ± 0.4
CNC(=S)CCl → CCl.CN=C=S: 93.1 ± 0.4, 17.8 ± 0.4
CCC(CC)C(CCl)OC → CCC(=COC)CC.CCl: 103.6 ± 0.8, 20.6 ± 0.7
COC(Cl)CN → CCl.NCC=O: 75.2 ± 0.4, 9.3 ± 0.4
COC(C)Cl → CC=O.CCl: 73.5 ± 0.3, 8.5 ± 0.4
COC(Cl)CP(C)C → CCl.CP(C)CC=O: 74.1 ± 0.6, 7.0 ± 0.6
SCCCl → C=S.CCl: 88.8 ± 0.3, 28.0 ± 0.3